Easiest reactions found, calculated (electronic energies, gas phase; relative to separate molecules; products apart, ions in contact; from a machine-learned potential, ±0.7 kcal/mol)

From C[BH-](C)O[P+](O)(O)OCC(F)(F)F
- CB(C)O[PH](O)(O)OCC(F)(F)F: Ea = 14 kcal/mol; ΔE +5 kcal/mol  ([1,3] hydrogen shift)
- CBOP(C)(O)(O)OCC(F)(F)F: Ea = 36 kcal/mol; ΔE +4 kcal/mol  ([1,3] shift of a group)
- CB(C)OP(=O)(O)OCC(F)(F)F.[H][H]: Ea = 47 kcal/mol; ΔE -15 kcal/mol  (loss of hydrogen)
- CBC.OP1(O)(O)OC1C(F)(F)F: Ea = 64 kcal/mol; ΔE +57 kcal/mol

From CC(C)(N)/C=C/C=S
- C[C@@]1(N)C[C@@H]1/C=C\S: Ea = 49 kcal/mol; ΔE +12 kcal/mol
- CC(C)([NH3+])/[C-]=C/C=S: Ea = 65 kcal/mol; ΔE +62 kcal/mol  ([1,3] hydrogen shift)
- C=C(C)/C=C/C=S.N: Ea = 74 kcal/mol; ΔE +12 kcal/mol  (loss of ammonia)
- CC1(C)NC1/C=C/S: Ea = 81 kcal/mol; ΔE +14 kcal/mol
- CC(C)=C/C=C/SN: Ea = 84 kcal/mol; ΔE +7 kcal/mol  ([1,5] shift of a group)
- C=CC=S.CC(C)=N: Ea = 101 kcal/mol; ΔE +19 kcal/mol

From CC1=C(Br)CS1.ON=C=S
- CC1=[S+]CC1Br.[O-]N=C=S: Ea = 20 kcal/mol; ΔE +11 kcal/mol  (hydrogen transfer between molecules)
- CC1(S/C=N\O)SC=C1Br: Ea = 31 kcal/mol; ΔE -21 kcal/mol  (addition)
- C[C@@H]1SC[C@@]1(Br)N([O-])C#[S+]: Ea = 34 kcal/mol; ΔE +7 kcal/mol  (addition)
- C[C@@H]1SC[C@@]1(Br)ON=C=S: Ea = 49 kcal/mol; ΔE -19 kcal/mol  (addition)

From C1C2=C1C2.[SiH3]C1C=CC1
- C=C1C[C@@]12[C@@H]1[C@@H]([SiH3])C[C@@H]12: Ea = 9 kcal/mol; ΔE -77 kcal/mol